Lowest calculated barriers found (gas phase, no zero-point energy; products apart; closed-shell steps only; machine-learned potential, ±0.8 kcal/mol)

reaction, barrier, reaction energy (kcal/mol)
COP(=O)(O)OCC(F)(F)F >> C[OH+]P(=O)([O-])OCC(F)(F)F  44  29
COP(=O)(O)OCC(F)(F)F >> COP(=O)([O-])[OH+]CC(F)(F)F  45  32
COP(=O)(O)OCC(F)(F)F >> COP1(O)(O)OC1C(F)(F)F  60  43
COP(=O)(O)OCC(F)(F)F >> OP1(O)(OCC(F)(F)F)CO1  69  48
COP(=O)(O)OCC(F)(F)F >> COP(=O)(O)OC(F)(F)CF  84  6
COP(=O)(O)OCC(F)(F)F >> COP1(O)(F)OCC(F)(F)O1  89  3
CC(C)[C@H](C)[C@@H](C)F >> C=CC(C)C(C)C.F  59  16
OC=C=CO[C@H]1C[C@H]1O >> O=C/C=C/O[C@H]1C[C@H]1O  45  -24
OC=C=CO[C@H]1C[C@H]1O >> O=C/C=C\O[C@H]1C[C@H]1O  47  -23
OC=C=CO[C@H]1C[C@H]1O >> C#CC=O.O[C@H]1C[C@H]1O  49  14
OC=C=CO[C@H]1C[C@H]1O >> O=C/C=C\O.OC1C=C1  58  11